Loss of acetone, calculated reaction energy and barrier (gas phase, electronic energies; products apart; ±3 kJ/mol)

reaction energy, barrier in kJ/mol
C=C(C)ON(C)CCON → C=NCCON.CC(C)=O: -124, 117
C=C(C)ON(C)CCON → C/N=C/CON.CC(C)=O: -136, 134
C=C(C)ON(C)CCON → C/N=C\CON.CC(C)=O: -119, 140
CC(C)OCC#CS → C=C=CS.CC(C)=O: -6, 193